Loss of hydrogen chloride, calculated (gas phase, electronic energies; closed-shell steps only; machine-learned potential, ±0.02 eV)

barrier in eV
CPC(Cl)N(C)C>>C/P=C\N(C)C.Cl  1.06
CCC[C@@]1(Cl)C[C@H](S)N1>>CCCC1=NC(S)C1.Cl  0.99
COCC(=S)Cl>>COC=C=S.Cl  2.28
CC#C[C@@H]1C[C@@H]1Cl>>CC#CC1C=C1.Cl  3.56
N=C(Cl)CCl>>Cl.N=C=CCl  2.30
CCC(Cl)(Br)C=N>>C/C=C(\Br)C=N.Cl  2.39
CCCSC(C)(Cl)CN>>C=C(CN)SCCC.Cl  1.51
ClC1=NCCOC1Cl>>Cl.ClC1=C=NCCO1  3.66
C=C1N=C(Cl)CCC1=O>>C=C1N=C=CCC1=O.Cl  3.24
ClC[C@@H]1CCC[C@@H]1Cl>>C=C1CCCC1Cl.Cl  2.63
CC(=O)OC(C)CCl>>C=C(C)OC(C)=O.Cl  2.88
N[C@@H]1NP(F)[C@@]1(N)Cl>>Cl.NC1=P2(F)NC12N  1.58
N=C(Cl)CCl>>Cl.N#CCCl  1.96
CC(O)(Cl)C(F)=C=O>>CC(=O)C(F)=C=O.Cl  1.12
C/C(Cl)=N/NCC(C)(C)N>>C=C=NNCC(C)(C)N.Cl  2.16